Calculated relative energies of isomers, kJ/mol (gas phase, no zero-point energy; best shapes found; ±2 kJ/mol)

CCS[C@H]1[C@H]2CCO[C@@H]1CN2  0
CCSC1=COCCC1NC  33
C=C(SCC)C(CC=O)NC  69

---

O=C1C[C@H](S)[C@@H](Br)N1  0
OC1=N[C@H](Br)[C@@H](S)C1  49
OC1=C[C@H](S)[C@@H](Br)N1  96
OC1=[NH+][C@H](Br)[C@@H]([S-])C1  182